Isomers by computed energy, eV (gas phase, electronic energies; best shapes found; ±0.03 eV)

| isomer | energy |
|---|---|
| CC(S)NOC(=O)CO | 0.00 |
| CC(NO)SC(=O)CO | 0.13 |
| C[C@H]1NO[C@@](O)(CO)S1 | 0.20 |